Computed reactions, easiest found (gas phase, no zero-point energy; products apart; machine-learned potential, ±0.4 kcal/mol)

Start: [BH3-][O+]1CC1CO

| product | reaction energy (kcal/mol) | barrier (kcal/mol) | kind |
|---|---|---|---|
| BOC/C=C\O.[H][H] | -27.1 | 24.8 | loss of hydrogen |
| BOCCCO | -58.4 | 41.3 |  |
| BOC(C)CO | -62.6 | 43.8 |  |
| BO.C=CCO | -43.2 | 50.3 |  |
| O.[BH3-][O+]1CC1=C | 25.2 | 78.3 | loss of water |
| [BH3-][O+](C=C)CO | -6.2 | 90.0 |  |
| [BH3-][O+](C)C1CO1 | 7.8 | 91.2 |  |
| [BH3-][O+]1CC1C=O.[H][H] | 30.4 | 99.0 | loss of hydrogen |